CSCCBr with 6 partners: lowest calculated barriers found (electronic energies, gas phase; reactants and products apart; closed-shell steps only)

| partner | products | barrier (kJ/mol) | reaction energy (kJ/mol) |
|---|---|---|---|
| formonitrile oxide | C[S+](/C=N\[O-])CCBr | 72 ± 2 | 28 ± 2 |
| methylenetrimethylphosphorane | CSCC(Br)P(C)(C)(C)C | 98 ± 3 | 6 ± 3 |
| 1-methoxybutadiene | C/C=C\[C@H](OC)[C@H](CBr)SC | 199 ± 9 | -73 ± 3 |
| 1,3-butadiene | C=CC(C)CSCCBr | 219 ± 9 | -86 ± 3 |
| boron trifluoride | C[SH+]C(CBr)[B-](F)(F)F | 238 ± 3 | 89 ± 3 |
| hydrazine | CS.NNCCBr | 301 ± 2 | 24 ± 2 |